[1,3] shift of a group, calculated barrier and reaction energy (gas phase, electronic energies; closed-shell steps only)

barrier, reaction energy in kcal/mol
CC(=C=O)C1NC1=O | CC1=CNC(=O)C1=O | 36.1 ± 0.6 | -48.9 ± 0.6
C=CO[SiH3] | O=CC[SiH3] | 42.4 ± 0.3 | 11.2 ± 0.3
C=C(N=O)C(Cl)(Cl)SSC | CSS/C(Cl)=C(\CCl)N=O | 43.0 ± 0.7 | -9.4 ± 0.7
C=C(CC)[C@H]1C[C@H]1O | CCC1=CC(O)CC1 | 52.0 ± 2.0 | -26.3 ± 0.3
CC1CC[SiH2]OC1=C=O | CC1CC[SiH2]C(=O)C1=O | 53.4 ± 0.7 | 11.7 ± 0.6
C#CC(C)(F)CF | CC(=C=CF)CF | 64.8 ± 0.5 | 2.7 ± 0.5
CN(CS(C)=O)[N+](=O)[O-] | CO/[N+]([O-])=N/CS(C)=O | 68.0 ± 0.6 | 14.7 ± 0.6
CN(CCF)[N+](=O)[O-] | C/N=[N+](\[O-])OCCF | 68.4 ± 0.6 | 13.6 ± 0.6
CSC1=CCN1 | C[NH+]1CC=C1[S-] | 68.5 ± 0.4 | 7.2 ± 0.4
CN(CCF)[N+](=O)[O-] | CO/[N+]([O-])=N/CCF | 69.8 ± 0.6 | 13.8 ± 0.6
CN(Cc1ccc(N)cc1)[N+](=O)[O-] | CO/[N+]([O-])=N/Cc1ccc(N)cc1 | 71.1 ± 0.9 | 14.2 ± 0.9
CC(=O)CN(C)[N+](=O)[O-] | C/N=[N+](\[O-])OCC(C)=O | 71.8 ± 0.6 | 14.4 ± 0.6
COC=C=CC=N | C/C(C=O)=C/C=N | 74.1 ± 2.1 | -35.6 ± 0.5
C=C(C)OC(C)(C)F | CC(=O)CC(C)(C)F | 76.8 ± 2.1 | -15.0 ± 0.6
NCC1CC(=O)N(CBr)C1 | NCC1CN=C(OCBr)C1 | 83.9 ± 0.7 | 22.9 ± 0.7